Calculated relative energies of isomers, kcal/mol (gas phase, electronic energies; best shapes found; machine-learned potential)

CC(=N)N=C=C=C=S < CC1=[NH+]N=C1C#C[S-] < CC12NN1C2=C=C=S
0.0, 65.3 ± 2.1, 74.3 ± 0.6

CC(=O)C(C)(O)C(=O)O < C=C(O)C(C)(O)C(=O)O < C=C1OC(O)(O)C1(C)O < C=C(O)C1(C)OC1(O)O < C/C(O)=C(/O)CO[C]O < C/C(O)=C(\O)CO[C]O
0.0, 15.4 ± 0.4, 36.4 ± 0.4, 41.2 ± 0.4, 64.4 ± 0.4, 70.9 ± 0.4

N=NCC1CC(=N)C(F)=C1F < N=NCC1=C(F)C(F)C(=N)C1 < N=C1CC2(CN2N)C(F)=C1F < NC1=C(F)[C@@]2(F)NN3C[C@@]32C1 < N=C1C[C@@]23CN2N[C@@]3(F)[C@@H]1F
0.0, 0.9 ± 0.8, 15.6 ± 0.8, 17.0 ± 0.8, 23.8 ± 0.8

CCCN(C)C(N)=O < CCCN(C)C(=N)O < CCC[NH+](C)C(=N)[O-]
0.0, 14.9 ± 0.6, 25.9 ± 0.6

CN/C=N\C(C)=S < CS/C(C)=N\C=N < C/N=C\N=C(\C)S
0.0, 9.2 ± 0.5, 11.4 ± 0.5

CN(CF)N=O < O=NCNCF < CO/N=N/CF
0.0, 6.9 ± 0.4, 9.7 ± 0.4